Calculated start, saddle point and product (gas phase, electronic energies; ±1.8 kJ/mol)

NC[SiH](F)NN → NN[Si-](F)C[NH3+] ([1,3] hydrogen shift)

Reactant (Å):
N -0.85 -1.01 1.74
C -1.38 -0.01 0.81
Si -0.38 0.00 -0.76
F -1.12 0.95 -1.80
N 1.19 0.53 -0.36
N 2.32 0.43 -1.23
H -1.36 -1.00 2.61
H 0.12 -0.81 1.96
H -2.40 -0.29 0.54
H -1.45 1.01 1.21
H -0.24 -1.30 -1.43
H 1.36 1.23 0.35
H 2.59 -0.54 -1.30
H 2.07 0.75 -2.16

Transition state (Å), 246 kJ/mol above it:
N -0.78 -1.20 1.30
C -1.25 0.15 0.87
Si -0.40 0.02 -0.87
F -1.19 0.97 -1.92
N 1.13 0.77 -0.48
N 2.28 0.62 -1.33
H -1.46 -1.78 1.77
H 0.07 -1.15 1.85
H -2.34 0.14 0.82
H -0.93 0.91 1.58
H -0.48 -1.56 0.12
H 1.17 1.68 -0.05
H 2.63 -0.32 -1.20
H 2.01 0.71 -2.30

Product (Å), at 199 kJ/mol:
N -0.58 -0.97 1.17
C -1.48 -0.04 0.41
Si -0.51 0.20 -1.31
F -1.05 1.74 -1.57
N 0.99 0.52 -0.30
N 2.30 0.31 -0.87
H -0.75 -1.02 2.17
H 0.38 -0.55 0.90
H -2.48 -0.46 0.36
H -1.51 0.89 0.98
H -0.63 -1.91 0.77
H 1.01 1.44 0.13
H 2.51 -0.67 -0.79
H 2.25 0.49 -1.87

Bond lengths, start to saddle to product (Å; atoms in order): Si3–H11 1.47, 1.86, 2.97; N1–H11 3.24, 1.27, 1.02